Lowest calculated barriers found (gas phase, no zero-point energy; reactants and products apart; closed-shell steps only; from a machine-learned potential)

reaction, barrier, reaction energy (kJ/mol)
CC(CN)C1C=C1 -> CC1C=CCNC1 | 169 ± 2 | -198 ± 2
CC(CN)C1C=C1 -> C=C(C)C1C=C1.N | 312 ± 2 | 45 ± 2
CC(CN)C1C=C1 -> C=N.CCC1C=C1 | 435 ± 2 | 96 ± 2
CC(CN)C1C=C1 -> CC(C)(N)C1C=C1 | 458 ± 2 | -18 ± 2
C1=CSNO1.N=C1NNC1O -> O[C@@H]1NN=C1N[C@H]1CONS1 | 138 ± 3 | -86 ± 3
C1=CSNO1.N=C1NNC1O -> N=C1NN[C@@H]1O[C@H]1CONS1 | 207 ± 3 | -62 ± 3
CCCC(S)(Br)PC -> CCCC(=S)[PH2](C)Br | 141 ± 2 | 56 ± 3
CCCC(S)(Br)PC -> Br.CCCC(=S)PC | 143 ± 2 | 52 ± 3
CCCC(S)(Br)PC -> CCCC(C)(S)PBr | 184 ± 3 | -79 ± 2
CCCC(S)(Br)PC -> CCC/C(Br)=P/C.S | 236 ± 2 | 67 ± 2
CCCC(S)(Br)PC -> CCC/C(Br)=P\C.S | 262 ± 9 | 76 ± 2
CCCC(S)(Br)PC -> CCC(S)(CBr)PC | 272 ± 3 | -8 ± 2
CCCC(S)(Br)PC -> CCCC(=S)Br.CP | 274 ± 2 | 85 ± 2
CCCC(S)(Br)PC -> CCC.CPC(=S)Br | 332 ± 2 | 67 ± 2
CC1(C)CC=NC(=O)C1=O -> C=C(C)C/C=N\C(=O)C=O | 307 ± 3 | 84 ± 3
CC1(C)CC=NC(=O)C1=O -> CC1(C)C=CN=C(O)C1=O | 312 ± 3 | -12 ± 3
CC1(C)CC=NC(=O)C1=O -> CC(C)(C=O)/C=C\N=C=O | 313 ± 3 | 9 ± 3
CC1(C)CC=NC(=O)C1=O -> C=CNC(=O)C(=O)C(=C)C | 317 ± 3 | 9 ± 3
CC1(C)CC=NC(=O)C1=O -> CC1(C(=O)C=O)CC=NC1 | 398 ± 9 | 33 ± 3
N#COc1ccccc1 -> O=C=Nc1ccccc1 | 273 ± 3 | -118 ± 3
N#COc1ccccc1 -> N#CC1C=CC=CC1=O | 306 ± 3 | 17 ± 3
S=N[C@@]12C[C@]1(Br)O2 -> O=C(Br)CC#[N+][S-] | 18 ± 9 | -316 ± 9
S=N[C@@]12C[C@]1(Br)O2 -> C=C(Br)[O+]=C=N[S-] | 65 ± 9 | -131 ± 9